Calculated reactions, lowest barriers found (gas phase, electronic energies; from a machine-learned potential, ±0.6 kcal/mol)

Reactant: O=CC1=CCC(F)=C1
Product: O=CC1=CC(F)=CC1
Barrier: 30.2 kcal/mol
Reaction energy: -1.9 kcal/mol

Reactant: O=CC1=CCC(F)=C1
Product: FC1=CC2=COC2C1
Barrier: 62.8 kcal/mol
Reaction energy: 44.7 kcal/mol